Computed reactions, easiest found (gas phase, no zero-point energy; reactants and products apart)

{"reactant": "CO[C@H]([SiH3])[C@]1(C)/C(=C/O)[C@H]1C", "reactions_kj_mol": [{"product": "C/C=C1/[C@@H](O)[C@@]1(C)[C@@H]([SiH3])OC", "barrier": 175, "reaction_energy": 15, "error": 9, "type": "[1,3] shift of a group"}, {"product": "CO[C@H](O)[C@@]12[C@@H](C)[C@]1(C)[C@H]2[SiH3]", "barrier": 272, "reaction_energy": -7, "error": 3}, {"product": "CC1=C(CO)C1C.COC=[SiH2]", "barrier": 330, "reaction_energy": 238, "error": 3}, {"product": "C.CO[C@H]([SiH3])[C@@]1(C)C=C1C=O", "barrier": 348, "reaction_energy": 121, "error": 3, "type": "loss of methane"}]}

{"reactant": "CCN1NP1.OC1=CON=C1", "reactions_kj_mol": [{"product": "CCN1NP1.O=C1C=NOC1", "barrier": 115, "reaction_energy": 15, "error": 3, "type": "hydrogen shift, carried by another molecule"}, {"product": "CCN1NP1C1(O)C=NOC1", "barrier": 187, "reaction_energy": -45, "error": 3, "type": "addition"}, {"product": "C[C@H]([C@H]1ONC=C1O)N1NP1", "barrier": 314, "reaction_energy": 30, "error": 3, "type": "addition"}]}

{"reactant": "CN1COC1(C)O", "reactions_kj_mol": [{"product": "C/N=C(/C)O.C=O", "barrier": 150, "reaction_energy": 27, "error": 2, "type": "retro-[2+2] cycloaddition"}, {"product": "CC(=O)N(C)CO", "barrier": 155, "reaction_energy": -110, "error": 2}, {"product": "CNCOC(C)=O", "barrier": 155, "reaction_energy": -106, "error": 2}, {"product": "C=NC.CC(=O)O", "barrier": 205, "reaction_energy": -41, "error": 2, "type": "retro-[2+2] cycloaddition"}, {"product": "C.CN1COC1=O", "barrier": 329, "reaction_energy": -27, "error": 2, "type": "loss of methane"}]}